Calculated reactions (gas phase, no zero-point energy; relative to separate molecules; closed-shell steps only)

CN[C@H](C)[C@H](COC)[C@@H:1]([NH2:2])[OH:3]>>CN[C@H](C)[C@H](COC)[CH:1]=[NH:2].[OH2:3]
broken C1–O3, N2–H4; formed O3–H4
barrier 50.4 ± 0.8 kcal/mol

COC[C@H:3]([C@@H](N)O)[C@@H:2](C)[NH:1]C>>C/[N:1]=[CH:2]/C.COC[CH2:3]C(N)O
broken N1–H4, C2–C3; formed C3–H4
barrier 103.7 ± 0.8 kcal/mol

C/[N:1]=[CH:2]/CCF.F[C:3]1=C([SH:4])CC1>>C[N:1]([CH2:2]CCF)[C:3]1(F)CCC1=[S:4]
broken S4–H5; formed N1–C3, C2–H5
barrier 34.1 ± 0.9 kcal/mol

C/[N:1]=C/[CH2:2]CF.F[C:3]1=[C:4](S)CC1>>C[N:1](/C=[CH:2]/CF)[C@@:3]1(F)CC[C@@H:4]1S
broken C2–H5; formed N1–C3, H5–C4
barrier 38.1 ± 0.9 kcal/mol

C/[N:1]=[CH:2]/CCF.FC1=[C:3](S)C[CH2:4]1>>C[NH:1][C@H:2](CCF)[C@:3]1(S)C[CH:4]=C1F
broken C4–H5; formed N1–H5, C2–C3
barrier 38.8 ± 0.8 kcal/mol

C/N=C/C[CH2:1][F:2].F[C:3]1=[C:4](S)CC1>>C/N=C/C[CH2:1][C:4]1(S)CC[C:3]1(F)[F:2]
broken C1–F2; formed C1–C4, F2–C3
barrier 75.4 ± 0.9 kcal/mol

C/N=[CH:1]/[CH2:2]CF.FC1=C([SH:3])CC1>>C/N=[CH:1]/[S:3]C1=C(F)CC1.FC[CH3:2]
broken C1–C2, S3–H4; formed C1–S3, C2–H4
barrier 79.8 ± 0.9 kcal/mol

FCC/C=N/[CH3:1].F[C:2]1=[C:3](S)CC1>>FCC/C=N/[CH2:1][C@@:2]1(F)CC[C@@H:3]1S
broken C1–H4; formed C1–C2, H4–C3
barrier 81.0 ± 0.8 kcal/mol

Cn1soc(F)n[nH:3]1.O/[CH:1]=C\C(F)=[S:2]>>Cn1soc(F)n[n:3]1[CH:1](O)/C=C(/F)[SH:2]
broken N3–H4; formed C1–N3, S2–H4
barrier 22.6 ± 1.0 kcal/mol

Cn1soc(F)n[nH:3]1.O/C=C\[C:1](F)=[S:2]>>Cn1soc(F)n[n:3]1[C:1](F)(/C=C\O)[SH:2]
broken N3–H4; formed C1–N3, S2–H4
barrier 38.1 ± 1.0 kcal/mol

Cn1soc(F)n[nH:3]1.O/C=C\[C:1](=S)[F:2]>>Cn1soc(F)n[n:3]1[C:1](=S)/C=C\O.[FH:2]
broken C1–F2, N3–H4; formed C1–N3, F2–H4
barrier 40.5 ± 1.0 kcal/mol

Cn1soc(F)n[nH:2]1.O/[CH:1]=C\C(F)=S>>C[N+]1=[N:2]N=C(F)OS1.O[CH2:1]/C=C(\F)[S-]
broken N2–H3; formed C1–H3
barrier 54.1 ± 1.0 kcal/mol

CC1(O)CC[CH:2]=C([CH3:1])[C:3]1=[NH:4]>>C[C@@]1(O)CC[C@H:2]2C(=[CH2:1])[C@@:3]12[NH2:4]
broken C1–H5; formed C2–C3, N4–H5
barrier 62.8 ± 0.7 kcal/mol

CC1=CCCC(C)([OH:1])[C:2]1=[NH:3]>>CC1=CCC[C@@]2(C)[O:1][C@@:2]12[NH2:3]
broken O1–H4; formed O1–C2, N3–H4
barrier 68.5 ± 0.7 kcal/mol

CC1([OH:3])CC[CH:2]=[C:1](C)C1=N>>C[C@@]12CC[C@@H:2]([C@@H:1](C)C1=N)[O:3]2
broken O3–H4; formed C1–H4, C2–O3
barrier 74.7 ± 0.7 kcal/mol

CC1=CCC[C:1](C)([OH:2])[C:3]1=N>>C/C(=C/CC[C:1](C)=[O:2])[CH:3]=N
broken C1–C3, O2–H4; formed C3–H4
barrier 91.5 ± 0.7 kcal/mol

CC1=CC[CH2:1][C:2](C)([OH:3])C1=N>>C/C(=C/C[CH3:1])C(=N)[C:2](C)=[O:3]
broken C1–C2, O3–H4; formed C1–H4
barrier 91.6 ± 0.7 kcal/mol

CC1=CCC[C:1]([CH3:2])([OH:3])C1=N>>CC1=CCC[C:1](=[O:3])C1=N.[CH4:2]
broken C1–C2, O3–H4; formed C2–H4
barrier 94.9 ± 0.8 kcal/mol

CC(C)=C[C:1](CF)([NH2:2])[F:3]>>CC(C)=C[C:1](CF)=[NH:2].[FH:3]
broken C1–F3, N2–H4; formed F3–H4
barrier 46.1 ± 0.7 kcal/mol

CC(C)=[CH:1][C:2](F)([NH2:3])[CH2:4][F:5]>>CC(C)=[CH:1][CH2:4][C:2](F)=[NH:3].[FH:5]
broken C1–C2, N3–H6, C4–F5; formed C1–C4, F5–H6
barrier 73.8 ± 0.6 kcal/mol

CC(=C[C:2](N)(F)[CH2:3]F)[CH3:1]>>CC(/C=[C:2](\N)F)=[CH2:1].F[CH3:3]
broken C1–H4, C2–C3; formed C3–H4
barrier 83.1 ± 0.6 kcal/mol

C[C:1](C)=[CH:2]C(F)(CF)[NH2:3]>>C[CH:1](C)[C@H:2]1[C@](F)(CF)[NH:3]1
broken N3–H4; formed C1–H4, C2–N3
barrier 83.2 ± 0.7 kcal/mol

CC[C@](C)(C=O)[C@H:1]([CH3:2])[Cl:3]>>CCC(C)(C=O)[CH:1]=[CH2:2].[ClH:3]
broken C1–Cl3, C2–H4; formed Cl3–H4
barrier 57.1 ± 0.6 kcal/mol

CC[C@:1](C)(C=[O:2])[C@@H:3](Cl)[CH3:4]>>CC/[C:1](C)=C/[OH:2].Cl[CH:3]=[CH2:4]
broken C1–C3, C4–H5; formed O2–H5
barrier 61.2 ± 0.6 kcal/mol

C[C@H](Cl)[C@@:3](C)(C=[O:4])[CH2:2][CH3:1]>>CC(Cl)/[C:3](C)=C\[OH:4].[CH2:1]=[CH2:2]
broken C1–H5, C2–C3; formed O4–H5
barrier 63.9 ± 0.6 kcal/mol

C[C@H](Cl)[C@:2](C)([CH2:1]C)[CH:3]=O>>CC(Cl)/[C:2](C)=[CH:1]\C.O=[CH2:3]
broken C1–H4, C2–C3; formed C3–H4
barrier 75.6 ± 0.7 kcal/mol

CC[C@:1](C)([CH:2]=O)[C@H:3](C)Cl>>CC[C:1](C)=[C:2]=O.C[CH2:3]Cl
broken C1–C3, C2–H4; formed C3–H4
barrier 80.5 ± 2.1 kcal/mol

CC[C@@:1](C)([C@H](C)Cl)[CH:2]=O>>CC[C@@H:1](C)[C@H](C)Cl.[O+]#[C-:2]
broken C1–C2, C2–H3; formed C1–H3
barrier 81.4 ± 0.6 kcal/mol

C=C(C(C)/[C:3](C)=C\[SH:4])[N:2]=[CH2:1]>>C=C1[C@@H](C)[C@:3](C)(C=[S:4])[CH2:1][NH:2]1
broken S4–H5; formed C1–C3, N2–H5
barrier 21.3 ± 0.7 kcal/mol

C=N[C:1](C(C)/[C:3](C)=C\[SH:4])=[CH2:2]>>C=N[C@:1]1([CH3:2])[C@@H](C)[C@@:3]1(C)C=[S:4]
broken S4–H5; formed C1–C3, C2–H5
barrier 27.2 ± 0.7 kcal/mol

C=[C:2](N=[CH2:1])[CH:3](/C(C)=C\S)[CH3:4]>>C/C(=C/S)[CH:3]=[CH2:4].C=[C:2]=N[CH3:1]
broken C2–C3, C4–H5; formed C1–H5
barrier 67.9 ± 0.7 kcal/mol

C=C1ONO[C:1]12N[CH2:2]2>>C=C1ONO[C-:1]1[NH+]=[CH2:2]
broken C1–C2
barrier 42.7 ± 0.6 kcal/mol

C=C1ONO[C:1]12[CH2:2][NH:3]2>>C=C1ONO/[C:1]1=[N:3]\[CH3:2]
broken C1–C2, N3–H4; formed C2–H4
barrier 62.1 ± 0.6 kcal/mol